Computed reactions and their energies (gas phase, electronic energies; products apart; machine-learned potential)

reaction, reaction energy (kcal/mol)
O=C=C(F)C1=CNCO1>>O=C1C(F)=C2OCNC12  1.7 ± 0.7
O=C=C(F)C1=CNCO1>>O=C/C(F)=C1/C=NCO1  -24.8 ± 0.6
[BH3-][N+]#C>>BN=C  -22.7 ± 0.2
[BH3-][N+]#C>>[BH2-]1C=[NH+]1  8.7 ± 0.2
[BH3-][N+]#C>>B[N+]#[C-].[H][H]  13.8 ± 0.3